[R]CN=C=O with N,N-dimethylvinylamine (addition): calculated barriers for 7 substituents R (gas phase, no zero-point energy; relative to separate molecules; lowest routes found; from a machine-learned potential, ±0.8 kcal/mol)

R = chloro: C=CN(C)C.O=C=NCCl → CC(C(=O)/N=C\Cl)N(C)C

barrier, kcal/mol
C=CN(C)C.N#CCN=C=O → CC(C(=O)/N=C\C#N)N(C)C: 31.9
C=CN(C)C.NC(=O)CN=C=O → CC(C(=O)/N=C\C(N)=O)N(C)C: 34.9
C#CCN=C=O.C=CN(C)C → C#C/C=N\C(=O)C(C)N(C)C: 35.4
C=CN(C)C.O=C=NCCl → CC(C(=O)/N=C\Cl)N(C)C: 38.1
C=CN(C)C.N#CCCN=C=O → CC(C(=O)/N=C\CC#N)N(C)C: 40.9
C=CN(C)C.NCN=C=O → CC(C(=O)/N=C\N)N(C)C: 40.9
C=CN(C)C.CN=C=O → C=NC(=O)C(C)N(C)C: 42.4